Calculated reactions and barriers (electronic energies, gas phase; products apart; closed-shell steps only; machine-learned potential)

reactant: CC[C@:1]12[CH2:2][C@H:3]1OC[B:4]2C
product: CC[C:1]1=[CH:3]OC[B:4](C)[CH2:2]1
bonds: broken C1–B4, C2–C3; formed C2–B4
barrier: 47.4 ± 0.7 kcal/mol
reaction energy: -11.2 ± 0.6 kcal/mol

reactant: CB1CO[C@H]2[C@:2]1([CH2:1]C)[CH2:3]2
product: CB1COC([CH3:3])/[C:2]1=[CH:1]\C
bonds: broken C1–H4, C2–C3; formed C3–H4
barrier: 68.5 ± 2.1 kcal/mol
reaction energy: -10.0 ± 0.6 kcal/mol

reactant: CC[C@@:1]12B(C)CO[C@@H:3]1[CH2:2]2
product: CC[C:1]1=[CH:2][CH2:3]OCB1C
bonds: broken C1–C3, C2–H4; formed C3–H4
barrier: 80.6 ± 0.6 kcal/mol
reaction energy: -9.9 ± 0.6 kcal/mol

* * *

reactant: CN[C:1](C(=O)/C(O)=C\N)([OH:2])[OH:3]
product: CN[C:1](C(=O)/C(O)=C\N)=[O:2].[OH2:3]
bonds: broken C1–O3, O2–H4; formed O3–H4
barrier: 41.4 ± 0.8 kcal/mol
reaction energy: -7.6 ± 0.8 kcal/mol

reactant: CNC(O)(O)[C:1](=O)/[C:2](=C\N)[OH:3]
product: CNC(O)(O)[CH:1]=O.NC=[C:2]=[O:3]
bonds: broken C1–C2, O3–H4; formed C1–H4
barrier: 116.2 ± 0.8 kcal/mol
reaction energy: 39.8 ± 0.8 kcal/mol

* * *

reactant: C[CH2:1][C@@H:2]1NC[C@H:3]1/C=[N:4]/C
product: C/[CH:1]=[CH:2]/NC/[CH:3]=C/[NH:4]C
bonds: broken C1–H5, C2–C3; formed N4–H5
barrier: 59.6 ± 0.6 kcal/mol
reaction energy: -2.4 ± 0.6 kcal/mol

reactant: CC[C@@H]1NC[C@H:1]1/C=[N:2]/C
product: CCC1NC/[C:1]1=C/[NH:2]C
bonds: broken C1–H3; formed N2–H3
barrier: 71.2 ± 0.6 kcal/mol
reaction energy: 7.7 ± 0.6 kcal/mol

reactant: C/N=C/[C@@H]1C[NH:3][C@H:2]1[CH2:1]C
product: C/N=C/C(C[NH2:3])/[CH:2]=[CH:1]/C
bonds: broken C1–H4, C2–N3; formed N3–H4
barrier: 88.8 ± 0.6 kcal/mol
reaction energy: -7.0 ± 0.6 kcal/mol

* * *

reactant: S[C@@H]1C[C@:2]([F:1])([SH:3])O1
product: SC1C[C:2](=[S:3])O1.[FH:1]
bonds: broken F1–C2, S3–H4; formed F1–H4
barrier: 37.7 ± 0.5 kcal/mol
reaction energy: 2.9 ± 0.5 kcal/mol

reactant: F[C@:1]1([SH:2])C[C@@H](S)[O:3]1
product: F[C:1](CC(S)[OH:3])=[S:2]
bonds: broken C1–O3, S2–H4; formed O3–H4
barrier: 38.4 ± 0.5 kcal/mol
reaction energy: -9.1 ± 0.5 kcal/mol

reactant: F[C@]1(S)C[C@@H:1]([SH:2])[O:3]1
product: FC(S)(C[CH:1]=[S:2])[OH:3]
bonds: broken C1–O3, S2–H4; formed O3–H4
barrier: 41.3 ± 0.5 kcal/mol
reaction energy: -9.0 ± 0.5 kcal/mol

reactant: F[C@:1]1(S)[CH2:2][C@@H:3](S)[O:4]1
product: F[C:1](S)=[O:4].S[CH:3]=[CH2:2]
bonds: broken C1–C2, C3–O4
barrier: 43.5 ± 0.5 kcal/mol
reaction energy: -4.3 ± 0.5 kcal/mol

reactant: F[C@:1]1(S)C[C@@H](S)[O:2]1
product: F[C:1](=[SH+])CC(S)[O-:2]
bonds: broken C1–O2
barrier: 55.9 ± 0.5 kcal/mol
reaction energy: 48.8 ± 0.5 kcal/mol